Easiest reactions found, calculated (electronic energies, gas phase; reactants and products apart; closed-shell steps only)

CC[SiH2]C=S.CP1CC1(C)F

| product | barrier (kcal/mol) | reaction energy (kcal/mol) | kind |
|---|---|---|---|
| CC1CP1C.CC[SiH](F)C=S | 57 ± 1 | -54 ± 1 |  |


BrC1=CCS1.NNC(=S)Cl

| product | barrier (kcal/mol) | reaction energy (kcal/mol) | kind |
|---|---|---|---|
| N/N=C(\Cl)SC1(Br)CCS1 | 27 ± 1 | -19 ± 1 | addition |
| N/N=C(\Cl)S[C@@H]1CS[C@H]1Br | 28 ± 1 | -21 ± 1 | addition |
| NN[C@@H](Cl)S[C@@]1(Br)C=CS1 | 48 ± 1 | -4 ± 1 | addition |


CC(C)=C(CO)/C(F)=N/O

| product | barrier (kcal/mol) | reaction energy (kcal/mol) | kind |
|---|---|---|---|
| CC1(C)C(CO)=C(F)N1O | 40 ± 1 | 19 ± 1 | ring closure (ring of 4) |


C#CSB(CC)C(C)O

| product | barrier (kcal/mol) | reaction energy (kcal/mol) | kind |
|---|---|---|---|
| C#CSBCC.C=CO | 41 ± 1 | 29 ± 1 |  |
| C=C=[S+]/[B-](CC)=C(\C)O | 46 ± 1 | 28 ± 2 | [1,5] hydrogen shift |
| C=C1OC(C)B(CC)S1 | 50 ± 1 | -35 ± 1 |  |
| C#CSB(C=C)CC.O | 68 ± 1 | 9 ± 1 | loss of water |
| CC(O)B1CCC[C]S1 | 68 ± 1 | 22 ± 2 |  |
| CCB1S[C]COC1C | 72 ± 1 | 29 ± 1 |  |